Calculated barriers (gas phase, electronic energies; relative to separate molecules; ±0.9 kcal/mol)

From CBC.COc1ccc(CN=C=S)cc1
1. CO[C@@H]1C=C[C@@](CN=C=S)(B(C)C)C=C1; activation energy 36.5 kcal/mol
From CBC.COCCN=C=S
1. COCC/N=C/SB(C)C; activation energy 13.9 kcal/mol